Lowest calculated barriers found (electronic energies, gas phase; closed-shell steps only; from a machine-learned potential, ±0.6 kcal/mol)

Start: CC#Cc1ccn[nH]1

| product | barrier (kcal/mol) | reaction energy (kcal/mol) |
|---|---|---|
| CC#CC1C=CN=N1 | 57.7 | 33.8 |
| C=C=C=C1CC=NN1 | 78.9 | 36.3 |
| CC#Cc1c[c-][nH+][nH]1 | 82.3 | 50.3 |